Calculated reactions, lowest barriers found (electronic energies, gas phase; products apart, ions in contact; closed-shell steps only; machine-learned potential)

**CCC[C@H](N)[C@](C)(F)Br**
* Br.CCC/C(N)=C(/C)F, barrier 51.2 ± 0.7 kcal/mol, ΔE = 19.6 ± 0.7 kcal/mol  (loss of hydrogen bromide)
* Br.C=C(F)C(N)CCC, barrier 51.8 ± 0.7 kcal/mol, ΔE = 23.4 ± 0.7 kcal/mol  (loss of hydrogen bromide)
* CCC[C@](N)(Br)[C@@H](C)F, barrier 52.6 ± 0.7 kcal/mol, ΔE = -4.0 ± 0.6 kcal/mol
* C=C(Br)C(N)CCC.F, barrier 64.0 ± 0.6 kcal/mol, ΔE = 17.2 ± 0.6 kcal/mol  (loss of hydrogen fluoride)
* CC(F)(Br)C=N.CCC, barrier 111.7 ± 0.6 kcal/mol, ΔE = 23.7 ± 0.6 kcal/mol

**NC[C@H]1N[C@H]1NN**
* NCC(N)/C=N/N, barrier 49.0 ± 0.5 kcal/mol, ΔE = -19.6 ± 0.5 kcal/mol
* N=C(CN)CNN, barrier 56.4 ± 0.5 kcal/mol, ΔE = -15.8 ± 0.5 kcal/mol
* NCC(N)/C=N\N, barrier 59.0 ± 0.5 kcal/mol, ΔE = -20.1 ± 0.5 kcal/mol
* NCC/N=C/NN, barrier 70.7 ± 0.5 kcal/mol, ΔE = -20.1 ± 0.5 kcal/mol
* NNC1N[C-]1C[NH3+], barrier 72.8 ± 0.5 kcal/mol, ΔE = 64.3 ± 0.5 kcal/mol  ([1,3] hydrogen shift)

**COCC(N)C=[N+](C)C**
* C=O.C[NH2+]/C=C/N(C)C, barrier 82.3 ± 0.8 kcal/mol, ΔE = 16.1 ± 0.6 kcal/mol  (loss of formaldehyde)
* C=[N+](C)C.COCC=N, barrier 83.6 ± 0.7 kcal/mol, ΔE = 17.8 ± 0.6 kcal/mol
* CO.C[N+](C)=CC1CN1, barrier 89.4 ± 0.7 kcal/mol, ΔE = 20.7 ± 0.6 kcal/mol  (loss of methanol)
* C.C[N+](C)=CC1(N)CO1, barrier 95.2 ± 1.0 kcal/mol, ΔE = 19.7 ± 0.6 kcal/mol  (loss of methane)

**CC1=CC(Cl)=CCO1**
* C=C/C(Cl)=C\C(C)=O, barrier 22.9 ± 0.6 kcal/mol, ΔE = 1.1 ± 0.6 kcal/mol  (ring opening)
* CC1C=C(Cl)C=CO1, barrier 49.6 ± 0.6 kcal/mol, ΔE = 1.9 ± 0.6 kcal/mol  ([1,5] hydrogen shift)
* C[C@]12C[C@@]1(Cl)C=CO2, barrier 55.7 ± 0.6 kcal/mol, ΔE = 13.2 ± 0.6 kcal/mol
* C=C1C=C(Cl)CCO1, barrier 71.9 ± 0.6 kcal/mol, ΔE = 0.7 ± 0.6 kcal/mol  ([1,5] hydrogen shift)
* C[C@]12C=C(Cl)C[C@H]1O2, barrier 75.7 ± 0.6 kcal/mol, ΔE = 10.0 ± 0.6 kcal/mol

**CCC1=C(O)OCNN1**
* C=N.CCC(=N)C(=O)O, barrier 23.1 ± 0.6 kcal/mol, ΔE = -23.3 ± 0.7 kcal/mol  (retro-[4+2] cycloaddition)
* CCC(=C=O)NNCO, barrier 51.8 ± 0.7 kcal/mol, ΔE = 13.5 ± 0.6 kcal/mol
* CC/C(N)=C(\O)OC=N, barrier 57.6 ± 2.1 kcal/mol, ΔE = -22.0 ± 0.6 kcal/mol
* C.C=C1NNCOC1=O, barrier 64.0 ± 0.7 kcal/mol, ΔE = -3.1 ± 0.6 kcal/mol  (loss of methane)

**CCN(C#COC)CF**
* CCN(CF)C(C)=C=O, barrier 41.3 ± 2.1 kcal/mol, ΔE = -40.9 ± 0.7 kcal/mol  ([1,3] shift of a group)
* COC1[C]N(CF)CC1, barrier 47.9 ± 0.7 kcal/mol, ΔE = -13.4 ± 0.6 kcal/mol
* C=C.COC=C=NCF, barrier 48.4 ± 0.6 kcal/mol, ΔE = 10.2 ± 0.7 kcal/mol  (loss of ethylene)
* CCN=C=C(CF)OC, barrier 71.2 ± 0.6 kcal/mol, ΔE = -18.9 ± 0.6 kcal/mol  ([1,3] shift of a group)
* C=C.COC#CNCF, barrier 81.6 ± 0.6 kcal/mol, ΔE = 22.0 ± 0.6 kcal/mol  (loss of ethylene)

**CC1=CCNC1(C)CCl**
* C.Cc1cc[nH]c1CCl, barrier 71.1 ± 0.6 kcal/mol, ΔE = -4.0 ± 0.6 kcal/mol  (loss of methane)
* C=C(CCl)/C(C)=C\CN, barrier 71.1 ± 0.6 kcal/mol, ΔE = 18.0 ± 0.6 kcal/mol
* CC1=CCN=C1C.CCl, barrier 76.6 ± 0.7 kcal/mol, ΔE = 9.3 ± 0.6 kcal/mol  (loss of chloromethane)
* C[C@]12CCN[C@@]1(CCl)C2, barrier 88.3 ± 0.6 kcal/mol, ΔE = 8.4 ± 0.6 kcal/mol

**CC#CCC(CS)NCN**
* C=N.CC#CCC(N)CS, barrier 57.6 ± 0.7 kcal/mol, ΔE = 16.9 ± 0.7 kcal/mol
* C/C=C1\CC(NCN)CS1, barrier 62.1 ± 0.7 kcal/mol, ΔE = -30.3 ± 0.7 kcal/mol
* C=S.CC#CCCNCN, barrier 76.8 ± 0.7 kcal/mol, ΔE = 28.2 ± 0.7 kcal/mol
* C=C(CC#CC)NCN.S, barrier 80.4 ± 0.7 kcal/mol, ΔE = 13.9 ± 0.7 kcal/mol  (loss of hydrogen sulfide)
* CC1=CCC(CS)NCN1, barrier 86.5 ± 0.7 kcal/mol, ΔE = -28.7 ± 0.7 kcal/mol
* C/C=C1\CC(CS)N1CN, barrier 93.3 ± 0.8 kcal/mol, ΔE = -10.4 ± 0.7 kcal/mol